Computed reactions, easiest found (gas phase, electronic energies; products apart; ±1.2 kJ/mol)

CC(CO)CC=O

| product | barrier (kJ/mol) | reaction energy (kJ/mol) |
|---|---|---|
| C[C@@H]1CO[C@@H](O)C1 | 150 | -28 |
| C[C@@H]1CO[C@H](O)C1 | 159 | -27 |
| C=CCO.C=CO | 263 | 148 |
| CC(/C=C/O)CO | 297 | 34 |
| C=C(C)CO.C=O | 301 | 130 |
| C=C(C)CC=O.O | 310 | 48 |
| C=O.CCCC=O | 404 | 86 |